Calculated relative energies of isomers, kJ/mol (gas phase, electronic energies; best shapes found; ±3 kJ/mol)

C/P(=C\C#[NH+])=C(\[S-])C#N  0
CP=C=C(N)C(=S)C#N  17
CP(=C=C=[NH2+])=C([S-])C#N  41
CP1(=C=C=N)SC1C#N  53

---

C/C=C/C(N)=C/C(C)SC  0
CC/C=C(N)/C=C(/C)SC  12
CC[C@@H]1C(N)=C[C@]1(C)SC  43